Calculated reactions and barriers (gas phase, no zero-point energy; products apart; closed-shell steps only; from a machine-learned potential)

reactant: C[C@H](CCO)[C@@:1](C)([OH:2])[CH2:3]S
product: CC(CCO)/[C:1](C)=[CH:3]/S.[OH2:2]
bonds: broken C1-O2, C3-H4; formed O2-H4
barrier: 68.7 ± 0.7 kcal/mol
reaction energy: 13.3 ± 0.7 kcal/mol

reactant: C[C@H](CCO)[C@@:1](C)(O)[CH2:2][SH:3]
product: C[C@H](CCO)[C@@H:1](C)O.[CH2:2]=[S:3]
bonds: broken C1-C2, S3-H4; formed C1-H4
barrier: 79.2 ± 0.7 kcal/mol
reaction energy: 30.0 ± 0.7 kcal/mol

reactant: C[C@H:1](CCO)[C@:2](C)(CS)[OH:3]
product: C[C:2](CS)=[O:3].C[CH2:1]CCO
bonds: broken C1-C2, O3-H4; formed C1-H4
barrier: 88.6 ± 0.7 kcal/mol
reaction energy: 11.6 ± 0.7 kcal/mol

reactant: C[C@H](CCO)[C@@:1](C)([OH:2])[CH2:3]S
product: CC(CCO)[C:1](C)=[O:2].S[CH3:3]
bonds: broken C1-C3, O2-H4; formed C3-H4
barrier: 89.7 ± 0.7 kcal/mol
reaction energy: 9.9 ± 0.7 kcal/mol

reactant: C[C@](O)(CS)[C@H:1](C)[CH2:2][CH2:3]O
product: CC(O)(CS)[C:1](C)=[CH2:2].O[CH3:3]
bonds: broken C1-H4, C2-C3; formed C3-H4
barrier: 91.2 ± 2.1 kcal/mol
reaction energy: 25.1 ± 0.7 kcal/mol

reactant: C[C@H](CCO)[C@@:1](CS)([CH3:2])[OH:3]
product: CC(CCO)[C:1](CS)=[O:3].[CH4:2]
bonds: broken C1-C2, O3-H4; formed C2-H4
barrier: 92.7 ± 0.7 kcal/mol
reaction energy: 8.9 ± 0.7 kcal/mol